Calculated reactions, lowest barriers found (electronic energies, gas phase; products apart, ions in contact; closed-shell steps only)

O=[N+]([O-])CCC(S)Cl
* ON1CCC(Cl)SO1, Ea = 40 ± 1 kcal/mol; ΔE 16 ± 1 kcal/mol
* [O-][N+]1(O)CCC(Cl)S1, Ea = 42 ± 1 kcal/mol; ΔE 22 ± 1 kcal/mol
* Cl.O=[N+]([O-])CCC=S, Ea = 43 ± 1 kcal/mol; ΔE 16 ± 1 kcal/mol  (loss of hydrogen chloride)
* O=[N+](O)CCC=S.[Cl-], Ea = 49 ± 1 kcal/mol; ΔE 46 ± 1 kcal/mol  (loss of chloride)
* C=CC(S)Cl.O=NO, Ea = 51 ± 1 kcal/mol; ΔE 19 ± 1 kcal/mol
* O=NCCC(Cl)[SH]=O, Ea = 63 ± 1 kcal/mol; ΔE 19 ± 1 kcal/mol  ([1,5] shift of a group)
* O=NOCCC(S)Cl, Ea = 64 ± 1 kcal/mol; ΔE 1 ± 1 kcal/mol  ([1,2] shift of a group)
* O=[N+]1CCC(Cl)O1.[SH-], Ea = 77 ± 2 kcal/mol; ΔE 55 ± 2 kcal/mol

* * *

C=C(F)CC([O-])Cc1ccccc1
* [CH-]=C(F)CC(O)Cc1ccccc1, Ea = 15 ± 1 kcal/mol; ΔE 14 ± 1 kcal/mol  ([1,5] hydrogen shift)
* C=C(F)[CH-]C(O)Cc1ccccc1, Ea = 32 ± 1 kcal/mol; ΔE 8 ± 1 kcal/mol  ([1,3] hydrogen shift)
* C=C(F)CC(O)[CH-]c1ccccc1, Ea = 32 ± 1 kcal/mol; ΔE 7 ± 1 kcal/mol  ([1,3] hydrogen shift)
* C=CCC(=C)F.[O-]c1ccccc1, Ea = 51 ± 1 kcal/mol; ΔE -1 ± 1 kcal/mol
* C=C(F)CC(O)Cc1c[c-]ccc1, Ea = 72 ± 1 kcal/mol; ΔE 30 ± 1 kcal/mol  (hydrogen shift)

* * *

[SiH3]C(Cl)CCCc1ccccc1
* Cl.[SiH3]/C=C/CCc1ccccc1, Ea = 56 ± 1 kcal/mol; ΔE 16 ± 1 kcal/mol  (loss of hydrogen chloride)
* Cl/C=C\CCc1ccccc1.[SiH4], Ea = 86 ± 1 kcal/mol; ΔE 30 ± 1 kcal/mol
* C=CCc1ccccc1.[SiH3]CCl, Ea = 91 ± 2 kcal/mol; ΔE 26 ± 1 kcal/mol

* * *

CCC(NC)C(=N)N
* C=N.CCC=C(N)N, Ea = 66 ± 1 kcal/mol; ΔE 29 ± 1 kcal/mol
* CCC(C#N)NC.N, Ea = 70 ± 1 kcal/mol; ΔE 12 ± 1 kcal/mol  (loss of ammonia)
* CC/C=N\C.N=CN, Ea = 87 ± 1 kcal/mol; ΔE 26 ± 1 kcal/mol
* CCCNC.N=C=N, Ea = 106 ± 1 kcal/mol; ΔE 27 ± 1 kcal/mol
* C/N=C\C(=N)N.CC, Ea = 111 ± 1 kcal/mol; ΔE 24 ± 1 kcal/mol  (loss of ethane)

* * *

FC(F)(F)CCC(Cl)c1ccco1
* FC(F)(F)CC/C=C1/C=CC(Cl)O1, Ea = 47 ± 1 kcal/mol; ΔE 10 ± 1 kcal/mol  ([1,5] shift of a group)
* O=CC=C=CC(Cl)CCC(F)(F)F, Ea = 91 ± 1 kcal/mol; ΔE 30 ± 1 kcal/mol
* O=CCC#CC(Cl)CCC(F)(F)F, Ea = 102 ± 1 kcal/mol; ΔE 34 ± 1 kcal/mol

* * *

CCC(C)(C#CNC)N(C)C
* CCC(C)(C#C[N-]C)[NH+](C)C, Ea = 46 ± 1 kcal/mol; ΔE 33 ± 1 kcal/mol  ([1,5] hydrogen shift)